Easiest reactions found, calculated (electronic energies, gas phase; products apart; from a machine-learned potential)

reaction, barrier, reaction energy (kJ/mol)
O=COC(=O)CC(=O)O >> O=C=CC(=O)O.O=CO  148 ± 2  81 ± 2
O=COC(=O)CC(=O)O >> C=C(O)OC=O.O=C=O  149 ± 2  44 ± 2
O=COC(=O)CC(=O)O >> C=C=O.O=C=O.O=CO  186 ± 2  73 ± 2
O=COC(=O)CC(=O)O >> O=CO/C(O)=C/C(=O)O  291 ± 2  24 ± 2
O=COC(=O)CC(=O)O >> CC(=O)OC=O.O=C=O  314 ± 2  -30 ± 2
O=C(O)CC(=O)OOc1ccccc1 >> O=C(O)CC(=O)OC1C=CC=CC1=O  88 ± 9  -173 ± 2
O=C(O)CC(=O)OOc1ccccc1 >> O=C(O)C[C@]12OOC3=C[C@H](C=C[C@H]31)O2  333 ± 2  288 ± 3
N#COC(=O)CC(=O)O >> O=C=NC(=O)CC(=O)O  151 ± 3  -101 ± 3
N#COC(=O)CC(=O)O >> N=C=O.O=C=CC(=O)O  152 ± 3  -8 ± 3
N#COC(=O)CC(=O)O >> C=C(O)OC#N.O=C=O  157 ± 3  57 ± 3
N#COC(=O)CC(=O)O >> N#COC(=O)C=C(O)O  265 ± 3  22 ± 3
N#COC(=O)CC(=O)O >> N#COC(=O)C=C=O.O  297 ± 3  123 ± 3
N#COC(=O)CC(=O)O >> N#CO/C(O)=C\C(=O)O  299 ± 3  87 ± 3
N#COC(=O)CC(=O)O >> CC(=O)OC#N.O=C=O  302 ± 3  -45 ± 3
O=C(O)CC(=O)Oc1ccc(C(F)(F)F)cc1 >> C=C(O)Oc1ccc(C(F)(F)F)cc1.O=C=O  153 ± 5  69 ± 5
COCOC(=O)CC(=O)O >> C=C(O)OCOC.O=C=O  140 ± 2  75 ± 2
COCOC(=O)CC(=O)O >> COCOC(=O)C=C(O)O  279 ± 2  29 ± 2
COCOC(=O)CC(=O)O >> COCO.O=C=CC(=O)O  286 ± 2  129 ± 2
COCOC(=O)CC(=O)O >> COCOC(=O)C=C=O.O  309 ± 2  130 ± 2
COCOC(=O)CC(=O)O >> COCOC(C)=O.O=C=O  324 ± 2  -35 ± 2
COCOC(=O)CC(=O)O >> C=O.COC(=O)CC(=O)O  346 ± 2  55 ± 2
COCOC(=O)CC(=O)O >> O=C(O)CC1(O)COCO1  360 ± 2  9 ± 2
O=C(O)CC(=O)OC1CC1 >> C=C(O)OC1CC1.O=C=O  140 ± 2  72 ± 2
O=C(O)CC(=O)OC1CC1 >> C1=CC1.O=C(O)CC(=O)O  273 ± 2  171 ± 2
O=C(O)CC(=O)OC1CC1 >> O=CCCC(=O)CC(=O)O  283 ± 2  -46 ± 2
O=C(O)CC(=O)OC1CC1 >> O=C=CC(=O)O.OC1CC1  286 ± 2  140 ± 2
O=C(O)CC(=O)OC1CC1 >> O=C(C=C(O)O)OC1CC1  286 ± 2  33 ± 2
O=C(O)CC(=O)OC1CC1 >> O.O=C=CC(=O)OC1CC1  311 ± 2  133 ± 2
O=C(O)CC(=O)OC1CC1 >> CC(=O)OC1CC1.O=C=O  314 ± 2  -32 ± 2
CC(=O)COC(=O)CC(=O)O >> C=C(O)OCC(C)=O.O=C=O  148 ± 2  77 ± 2
CC(=O)COC(=O)CC(=O)O >> CC1=COC(O)(CC(=O)O)O1  208 ± 2  66 ± 2
CC(=O)COC(=O)CC(=O)O >> CC1(O)CO/C(=C\C(=O)O)O1  227 ± 2  55 ± 2
CC(=O)COC(=O)CC(=O)O >> CC1=COC(=O)CC(O)(O)O1  231 ± 2  89 ± 2
CC(=O)COC(=O)CC(=O)O >> CC(=O)CO.O=C=CC(=O)O  304 ± 2  128 ± 2
O=C(O)CC(=O)OCl >> C=C(O)OCl.O=C=O  147 ± 2  87 ± 2
O=C(O)CC(=O)OCl >> O=C(C=C(O)O)OCl  274 ± 2  28 ± 2
O=C(O)CC(=O)OCl >> O=C(O)/C=C(\O)OCl  283 ± 2  40 ± 2
O=C(O)CC(=O)OCl >> C=C(OCl)OC(=O)O  306 ± 2  109 ± 2